Loss of hydrogen fluoride, calculated barrier (gas phase, no zero-point energy; closed-shell steps only)

(barrier; kcal/mol)
C/C=C(\CO)NC(C)(C)F>>C/C=C(\CO)N=C(C)C.F  39.6 ± 0.7
O[C@H]1BC[C@](O)(F)[C@@H]1Br>>F.O=C1CB[C@H](O)[C@H]1Br  44.5 ± 0.6
C=NOC(C)(CC)NCF>>C=NOC(C)(CC)N=C.F  46.0 ± 0.7
OCN(F)Cl>>F.O/C=N\Cl  49.8 ± 0.3
C/C=C(\C)C(F)CC>>C/C=C/C(C)=C/C.F  57.0 ± 0.6
C=C=C(F)N=C(C)C>>C=C=C=NC(=C)C.F  58.3 ± 0.6
N#CCC(=O)/C=C(\O)F>>F.N#CCC(=O)C=C=O  61.8 ± 0.6
CCC(C)P(F)C1CC1>>CCC(C)P=C1CC1.F  74.7 ± 0.6
C=C/C(O)=C\C(=O)CC(F)(F)F>>C=C/C(O)=C\C(=O)C=C(F)F.F  77.7 ± 0.8
O=C(/C=C\O)CC(F)(F)F>>F.O=C(C=C(F)F)/C=C\O  81.5 ± 0.7